Calculated reactions, lowest barriers found (gas phase, electronic energies; reactants and products apart; machine-learned potential)

Cc1coc(O)n1.S/N=N/C1CC1

| product | barrier (eV) | reaction energy (eV) |
|---|---|---|
| CC1=NC(O)(S/N=N/C2CC2)OC1 | 1.43 ± 0.04 | -0.25 ± 0.04 |
| CC1=N[C@H](O)O[C@H]1[C@H]1C[C@@H]1/N=N/S | 2.95 ± 0.04 | -0.35 ± 0.04 |

* * *

C/C(N)=C1/CCC1(C)S

| product | barrier (eV) | reaction energy (eV) |
|---|---|---|
| CC1=C(C(C)(N)S)CC1 | 1.65 ± 0.03 | 0.21 ± 0.03 |
| CC(=N)C1=C(C)CC1.S | 1.98 ± 0.03 | 0.71 ± 0.03 |
| CC/C(C(C)=S)=C(/C)N | 2.84 ± 0.03 | -0.42 ± 0.03 |
| CC(=N)[C@H]1CC[C@@]1(C)S | 2.87 ± 0.03 | -0.12 ± 0.03 |
| CC(=S)CC/C=C(/C)N | 3.20 ± 0.09 | -0.30 ± 0.03 |

* * *

C#CO[SiH2]C.N/N=C/SS

| product | barrier (eV) | reaction energy (eV) |
|---|---|---|
| C=C=O.C[SiH2]SS/C=N/N | 1.21 ± 0.03 | -1.10 ± 0.03 |

* * *

CC1=CNN1N.NC1OC=C1Cl

| product | barrier (eV) | reaction energy (eV) |
|---|---|---|
| C=C1[C@H]([C@@]2(Cl)CO[C@@H]2N)NN1N | 1.58 ± 0.04 | -1.49 ± 0.04 |